[1,3] hydrogen shift: 15 computed examples (electronic energies, gas phase; closed-shell steps only)

reaction energy, barrier in kcal/mol
CS/C=C/[O-] | [CH2-]SCC=O | 27.1 ± 0.4 | 48.5 ± 0.4
NCCNC=O | NCC/N=C/O | 13.1 ± 0.4 | 49.4 ± 0.4
N/C=C/C=C(\O)C(N)=O | N=C(O)/C(O)=C/C=C/N | 13.8 ± 0.6 | 52.1 ± 0.6
COC(N=O)P(C)C | CO/C(=N/O)P(C)C | -21.5 ± 0.6 | 55.5 ± 0.6
S=C1CCOCO1 | SC1=CCOCO1 | 7.2 ± 0.5 | 56.3 ± 0.5
C=C(N)N(C)/C=N\C | C=C([NH-])[NH+](C)/C=N\C | 44.2 ± 0.6 | 57.5 ± 0.6
CP(C)/C=C/[O-] | CP(C)/[C-]=C/O | 35.5 ± 0.4 | 58.3 ± 0.4
CC/C=C/[O-] | CC/[C-]=C/O | 36.8 ± 0.2 | 59.9 ± 0.2
C=C(O)C(O)(CC)OC | CCC(O)(OC)C(C)=O | -13.0 ± 0.4 | 61.0 ± 0.4
C=CC(=S)CC | C=C/C(S)=C/C | 1.7 ± 0.4 | 62.2 ± 0.4
CC1(C(F)=S)CCCC1=S | CC1(C(F)=S)CCC=C1S | 1.6 ± 0.7 | 63.3 ± 0.7
[O-]/C=C/c1ccncc1 | OC=C=C1C=C[N-]C=C1 | 39.0 ± 0.6 | 63.9 ± 0.6
C/C=C(/PC)C(C)=O | C=C(O)/C(=C\C)PC | 10.9 ± 0.6 | 67.3 ± 0.6
O=C(O)C/C=C/[O-] | O=C(O)C/[C-]=C/O | 47.0 ± 0.3 | 70.7 ± 0.3
C#C[C@]12C[C@H](CO1)C(C)=N2 | C#C[C@]12C[C@H](CO1)C(=C)N2 | 2.2 ± 0.7 | 72.2 ± 0.7